Computed activation energies (gas phase, electronic energies; relative to separate molecules; closed-shell steps only)

CC1=CCC1(C=N)CO

| product | barrier (eV) |
|---|---|
| C=C/C(C)=C(/C=N)CO | 1.73 ± 0.03 |
| C=C/C(C)=C(\C=N)CO | 1.80 ± 0.03 |
| C=C=CC/C(=C/N)CO | 2.44 ± 0.03 |
| C=C=CCC(C=N)CO | 2.88 ± 0.09 |
| C=O.CC1=CCC1C=N | 4.22 ± 0.03 |

C#CC#CNC.O/C=C\C1CC1

| product | barrier (eV) |
|---|---|
| C=C(C#CNC)C(C=O)C1CC1 | 1.18 ± 0.04 |
| C#CC(=C=NC)C(CO)C1CC1 | 1.45 ± 0.04 |
| C=C(C#CNC)C(O)C=C1CC1 | 1.94 ± 0.04 |

CCC#CCC(O)OC

| product | barrier (eV) |
|---|---|
| CCC#CCC=O.CO | 1.93 ± 0.02 |
| CC/C=C1\CC(OC)O1 | 3.29 ± 0.02 |
| CC#CCC.COC=O | 3.47 ± 0.02 |

CCO/C(N)=C/N

| product | barrier (eV) |
|---|---|
| C=C.NCC(N)=O | 1.75 ± 0.02 |
| CCOC(=N)C=N.[H][H] | 3.17 ± 0.02 |

C=C(CC)NC.CC1(OF)CN1

| product | barrier (eV) |
|---|---|
| CC[C@@H](CN1C[C@]1(C)OF)NC | 3.57 ± 0.04 |

N#CN1CC1F

| product | barrier (eV) |
|---|---|
| C/C(F)=N/C#N | 2.30 ± 0.09 |
| N#C/N=C/CF | 2.60 ± 0.09 |
| F.N#CN1C=C1 | 4.00 ± 0.02 |
| N=C1[C@@H]2[C@@H](F)N12 | 4.02 ± 0.02 |